Easiest reactions found, calculated (gas phase, electronic energies; relative to separate molecules)

Reactions of C#C/C=C\O.NN

| product | barrier (eV) | reaction energy (eV) | kind |
|---|---|---|---|
| N[NH2+]/C=[C-]\C=C/O | 1.36 ± 0.02 | 1.29 ± 0.02 | addition |
| N[NH2+]/C=[C-]/C=C\O | 1.40 ± 0.02 | 1.00 ± 0.02 | addition |


Reactions of C=CN(C)C.O/C=C/c1ccc(F)cc1

| product | barrier (eV) | reaction energy (eV) | kind |
|---|---|---|---|
| C[C@H]([C@H](C=O)c1ccc(F)cc1)N(C)C | 0.58 ± 0.05 | -1.07 ± 0.05 | addition |